Calculated reactions, lowest barriers found (electronic energies, gas phase; products apart)

{"reactant": "CCOC(=S)C/C=N\\C", "reactions_kcal_mol": [{"product": "C/N=C\\CC(=O)S.C=C", "barrier": 48.3, "reaction_energy": 17.1, "error": 0.6, "type": "loss of ethylene"}, {"product": "C=N[C@H]1C[C@H](OCC)S1", "barrier": 63.1, "reaction_energy": 9.5, "error": 2.1}, {"product": "C/N=C\\CC=S.CC=O", "barrier": 73.6, "reaction_energy": 23.7, "error": 0.7, "type": "loss of acetaldehyde"}, {"product": "CN[C@H]1CC(=S)O[C@@H]1C", "barrier": 90.6, "reaction_energy": -14.8, "error": 0.6}]}

{"reactant": "CCN1CC=C1CBr", "reactions_kcal_mol": [{"product": "C=C/C(CBr)=N/CC", "barrier": 29.5, "reaction_energy": -16.3, "error": 0.6, "type": "ring opening"}, {"product": "BrCC1=NCC1.C=C", "barrier": 51.8, "reaction_energy": 14.1, "error": 0.6, "type": "loss of ethylene"}, {"product": "CC[NH+]1CC=C1[CH-]Br", "barrier": 73.2, "reaction_energy": 42.1, "error": 0.6, "type": "[1,3] hydrogen shift"}, {"product": "BrCC1=CCN1.C=C", "barrier": 75.7, "reaction_energy": 22.9, "error": 0.6, "type": "loss of ethylene"}]}